Easiest reactions found, calculated (gas phase, no zero-point energy; relative to the pair in contact; products in contact; closed-shell steps only; machine-learned potential)

reactant: C=[N+]([O-])[O-].CN(C)C1CS1
product: CN(C)C([S-])CC[N+](=O)[O-]
barrier: 14.8 ± 0.7 kcal/mol
reaction energy: -27.0 ± 0.7 kcal/mol

reactant: C=[N+]([O-])[O-].CN(C)C1CS1
product: C=[N+]([O-])OCC([S-])N(C)C
barrier: 17.4 ± 0.8 kcal/mol
reaction energy: 0.1 ± 0.7 kcal/mol

---

reactant: C/C=C\C=O.C=[N+]([O-])[O-]
product: C[C@H]1ON2C[C@H]1[C@@H]([O-])O2
barrier: 19.8 ± 0.7 kcal/mol
reaction energy: -8.2 ± 0.7 kcal/mol

---

reactant: N.N#C[CH-]C(F)(F)F
product: F.N#C[CH-]C(N)(F)F
barrier: 63.2 ± 0.6 kcal/mol
reaction energy: -9.3 ± 0.6 kcal/mol

reactant: N.N#C[CH-]C(F)(F)F
product: [NH-]/C(N)=C/C(F)(F)F
barrier: 63.7 ± 0.6 kcal/mol
reaction energy: 9.5 ± 0.6 kcal/mol

---

reactant: C=[N+]([O-])[O-].COc1ccc(CS(=O)(=O)Cl)cc1
product: COc1ccc(C=S(=O)([O-])Cl)cc1.[CH2-][N+](=O)O
barrier: 7.6 ± 1.2 kcal/mol
reaction energy: 4.5 ± 1.2 kcal/mol